Calculated start, saddle point and product (gas phase, no zero-point energy; ±0.7 kcal/mol)

FCCO/C=C/C(F)F → C=CF.O=CCC(F)F

Start (Å)
C 0.96 -1.49 0.11
C 0.12 -0.47 0.33
O 0.55 0.71 0.82
C -0.42 1.75 0.86
C 0.43 -2.77 -0.39
F 0.70 -3.78 0.50
F 1.05 -3.13 -1.55
C -0.54 2.45 -0.46
F -1.14 1.61 -1.39
H 2.02 -1.40 0.30
H -0.94 -0.55 0.13
H -1.39 1.35 1.17
H -0.07 2.46 1.61
H -0.64 -2.76 -0.56
H 0.44 2.73 -0.85
H -1.17 3.34 -0.36

Saddle point (Å), 52.9 kcal/mol above the start
C 0.65 -0.85 0.16
C -0.41 -0.74 1.07
O -0.47 0.22 1.88
C -0.61 1.95 0.81
C 0.68 -1.94 -0.84
F 1.59 -2.89 -0.48
F 1.07 -1.47 -2.05
C -0.34 1.62 -0.52
F -1.43 1.34 -1.29
H 1.61 -0.43 0.44
H -1.29 -1.38 0.92
H -1.63 2.01 1.16
H 0.16 2.42 1.40
H -0.28 -2.44 -0.96
H 0.22 0.45 -0.40
H 0.42 2.16 -1.07

Product (Å), 4.5 kcal/mol from the start
C 0.20 -1.14 -0.32
C -0.84 -1.00 0.77
O -0.66 -0.38 1.78
C 0.29 2.78 1.03
C 0.28 -2.56 -0.81
F 0.70 -3.37 0.19
F 1.20 -2.65 -1.81
C -0.08 2.92 -0.23
F -0.63 1.90 -0.92
H 1.17 -0.82 0.05
H -1.80 -1.49 0.57
H 0.16 1.85 1.56
H 0.71 3.63 1.54
H -0.66 -2.95 -1.19
H -0.10 -0.50 -1.15
H -0.01 3.81 -0.83

Bond lengths, start to saddle to product (Å; atoms in order): O3–C4 1.42, 2.05, 3.38; C8–H15 1.09, 1.30, 3.54; C1–H15 4.36, 1.48, 1.09


O=C(CC(F)F)OP(=O)(O)O.[Br-] → O=C(Br)CC(F)F.O=P([O-])(O)O (substitution at carbon)

Start (Å)
C 0.11 -0.48 1.44
C 0.06 -0.39 -0.06
O 0.64 -1.16 -0.79
O -0.73 0.61 -0.48
P -0.69 1.33 -1.96
O -2.00 1.79 -2.36
O -0.09 0.22 -2.90
O 0.36 2.45 -1.77
C -0.55 -1.72 1.99
F -1.84 -1.82 1.54
F 0.09 -2.85 1.60
H -0.37 0.39 1.87
H 1.16 -0.47 1.72
H 0.39 -0.45 -2.37
H 1.10 2.26 -1.11
H -0.58 -1.72 3.08
Br 2.47 1.78 0.39

Saddle point (Å), 32.2 kcal/mol above the start
C 0.40 -0.58 1.53
C 0.95 -0.44 0.14
O 1.01 -1.22 -0.75
O -0.73 0.87 -0.30
P -1.03 1.49 -1.65
O -2.38 1.93 -2.01
O -0.48 0.44 -2.75
O -0.02 2.75 -1.82
C -0.43 -1.83 1.74
F -1.40 -1.98 0.81
F 0.36 -2.94 1.68
H -0.20 0.30 1.73
H 1.24 -0.63 2.22
H 0.05 -0.23 -2.32
H 0.78 2.57 -1.32
H -0.91 -1.82 2.72
Br 2.35 1.07 0.18

Product (Å), 26.9 kcal/mol from the start
C 1.19 -0.79 0.23
C 2.61 -1.23 0.10
O 3.13 -2.26 0.34
O -1.31 0.43 -0.23
P -2.08 1.71 -0.08
O -2.93 2.01 1.07
O -2.94 1.85 -1.47
O -1.04 2.95 -0.25
C 0.26 -1.85 0.74
F 0.25 -2.92 -0.11
F 0.67 -2.33 1.95
H 0.82 -0.43 -0.72
H 1.15 0.08 0.89
H -2.84 1.01 -1.92
H -0.38 2.71 -0.90
H -0.75 -1.45 0.83
Br 3.72 0.27 -0.65

Bond lengths, start to saddle to product (Å; atoms in order): C2–O4 1.35, 2.18, 4.27; C2–Br17 3.28, 2.06, 2.01


O=C(F)C=C=NN1CC1 → C1=NC1.N#CCC(=O)F

Start (Å)
O -0.26 0.22 -4.24
C -0.52 0.34 -3.09
F -1.80 0.27 -2.67
C 0.41 0.55 -1.99
C -0.01 0.65 -0.74
N -0.41 0.88 0.38
N -0.71 -0.15 1.30
C -0.06 0.04 2.59
C 0.42 -1.01 1.66
H 1.46 0.61 -2.23
H 0.56 0.92 2.69
H -0.68 -0.22 3.44
H 0.16 -2.05 1.82
H 1.35 -0.83 1.15

Saddle point (Å), 32.1 kcal/mol above the start
O 0.91 -0.65 -3.11
C 0.09 -0.22 -2.36
F -1.21 -0.52 -2.49
C 0.35 0.62 -1.19
C -0.69 1.28 -0.54
N -1.50 1.59 0.24
N -1.06 -0.18 1.61
C 0.31 0.03 2.10
C -0.08 -0.93 1.04
H 1.35 1.02 -1.12
H 0.83 0.92 1.76
H 0.46 -0.24 3.13
H -0.16 -2.00 0.98
H 0.31 -0.49 -0.01

Product (Å), -17.6 kcal/mol from the start
O -0.13 0.00 -3.32
C -0.72 0.35 -2.35
F -1.97 -0.06 -2.10
C -0.20 1.23 -1.24
C -1.15 2.28 -0.88
N -1.89 3.12 -0.60
N 0.43 -1.05 1.09
C 1.14 -1.06 2.46
C 0.57 -2.14 1.68
H 0.74 1.67 -1.56
H 2.20 -0.88 2.45
H 0.58 -0.64 3.28
H 0.34 -3.18 1.53
H -0.02 0.58 -0.38

Bond lengths, start to saddle to product (Å; atoms in order): N6–N7 1.41, 2.28, 5.06; C9–H14 1.08, 1.20, 3.47; C4–H14 3.55, 1.62, 1.09